Computed reactant, transition state and product (gas phase, electronic energies; from a machine-learned potential, ±0.6 kcal/mol)

N#CC(=O)C(Cl)=C=O → N#CC1=C(Cl)C(=O)O1 (ring closure (ring of 4))

8
reactant, positions in Å
N 1.146 2.529 1.047
C 0.809 1.441 0.849
C 0.398 0.044 0.626
O 0.771 -0.843 1.361
C -0.469 -0.173 -0.519
Cl -1.012 1.072 -1.575
C -0.863 -1.429 -0.755
O -1.205 -2.502 -0.966

8
transition state, 15 kcal/mol above the reactant
N 1.356 2.345 1.382
C 0.880 1.378 0.963
C 0.280 0.196 0.426
O 0.447 -0.989 0.945
C -0.537 0.028 -0.663
Cl -1.230 1.004 -1.857
C -0.628 -1.380 -0.442
O -0.994 -2.444 -0.686

8
product, +10 kcal/mol relative to the reactant
N 1.428 2.257 1.501
C 0.897 1.363 0.990
C 0.242 0.292 0.349
O 0.327 -1.047 0.796
C -0.560 0.084 -0.706
Cl -1.283 0.977 -1.924
C -0.533 -1.370 -0.312
O -0.945 -2.420 -0.625

Bond lengths, start to saddle to product (Å; atoms in order): O4-C7 2.74, 1.80, 1.44


CNCNC(C)(S)SC → CNC[NH2+]C(C)([S-])SC ([1,3] hydrogen shift)

23
reactant, positions in Å
C -2.916 1.373 -0.322
N -1.710 0.681 0.113
C -0.513 1.361 -0.370
N 0.702 0.866 0.242
C 1.405 -0.231 -0.364
C 2.505 -0.672 0.588
S 2.122 0.275 -1.973
S 0.375 -1.684 -0.895
C -0.094 -2.349 0.713
H -2.945 2.365 0.129
H -3.792 0.825 0.018
H -2.984 1.495 -1.410
H -1.707 -0.252 -0.283
H -0.388 1.295 -1.456
H -0.624 2.416 -0.112
H 0.545 0.691 1.226
H 3.178 0.166 0.763
H 2.083 -0.976 1.548
H 3.063 -1.501 0.164
H 2.577 1.443 -1.502
H -0.859 -3.097 0.517
H 0.744 -2.825 1.213
H -0.524 -1.569 1.340

23
transition state, 29 kcal/mol above the reactant
C -2.799 1.433 -0.053
N -1.538 0.727 0.153
C -0.458 1.333 -0.595
N 0.855 0.977 -0.047
C 1.498 -0.338 -0.485
C 2.428 -0.768 0.633
S 2.384 0.325 -1.932
S 0.374 -1.641 -1.025
C -0.172 -2.374 0.537
H -2.723 2.435 0.366
H -3.592 0.907 0.473
H -3.083 1.524 -1.108
H -1.638 -0.227 -0.171
H -0.433 1.069 -1.655
H -0.552 2.415 -0.508
H 0.845 1.088 0.964
H 3.118 0.046 0.851
H 1.881 -1.030 1.541
H 3.009 -1.626 0.304
H 1.748 1.436 -0.868
H -0.965 -3.072 0.277
H 0.631 -2.923 1.021
H -0.572 -1.620 1.214

23
product, +16 kcal/mol relative to the reactant
C -2.802 1.542 -0.284
N -1.613 0.729 -0.050
C -0.436 1.278 -0.675
N 0.763 0.821 0.089
C 1.544 -0.398 -0.534
C 2.569 -0.759 0.528
S 2.217 0.168 -2.062
S 0.374 -1.734 -0.876
C -0.154 -2.300 0.766
H -2.667 2.518 0.183
H -3.657 1.061 0.184
H -3.026 1.697 -1.343
H -1.753 -0.203 -0.419
H -0.248 0.983 -1.709
H -0.471 2.363 -0.609
H 0.458 0.637 1.045
H 3.248 0.082 0.668
H 2.115 -1.023 1.488
H 3.152 -1.601 0.167
H 1.480 1.546 0.075
H -0.917 -3.056 0.589
H 0.665 -2.757 1.315
H -0.601 -1.498 1.353

Changing bonds at start, saddle and product (Å; atoms numbered as listed): S7-H20 1.34, 1.67, 2.65; N4-H20 2.62, 1.30, 1.02


C=CCCCCl → C=CC.C=CCl (loss of propene)

15
reactant, positions in Å
C -0.876 -0.470 -0.420
C -0.665 -0.435 1.094
C 0.259 0.673 1.552
Cl -0.439 2.287 1.212
C 0.396 -0.735 -1.163
C 0.987 0.141 -1.975
H -1.602 -1.252 -0.647
H -1.303 0.477 -0.751
H -0.224 -1.381 1.423
H -1.626 -0.334 1.599
H 0.429 0.636 2.623
H 1.212 0.640 1.030
H 0.862 -1.702 -1.000
H 1.911 -0.092 -2.484
H 0.552 1.115 -2.155

15
transition state, 60 kcal/mol above the reactant
C -1.031 -0.650 -0.598
C -0.671 -0.327 1.194
C 0.223 0.744 1.384
Cl -0.393 2.361 1.229
C 0.216 -0.857 -1.208
C 1.106 0.263 -1.209
H -1.722 -1.483 -0.554
H -1.517 0.296 -0.819
H -0.312 -1.277 1.572
H -1.706 -0.135 1.449
H 1.133 0.674 1.955
H 1.119 0.539 -0.044
H 0.623 -1.860 -1.249
H 2.116 0.091 -1.562
H 0.687 1.189 -1.602

15
product, +23 kcal/mol relative to the reactant
C -1.541 -0.732 -1.500
C 0.075 -0.274 2.136
C 0.552 0.910 2.492
Cl 0.235 2.355 1.598
C -0.218 -0.878 -1.564
C 0.761 0.250 -1.508
H -2.205 -1.582 -1.540
H -1.990 0.248 -1.406
H 0.313 -1.136 2.743
H -0.541 -0.408 1.258
H 1.174 1.076 3.358
H 1.398 0.166 -0.625
H 0.193 -1.877 -1.658
H 1.416 0.242 -2.380
H 0.251 1.210 -1.464

Changing bonds at start, saddle and product (Å; atoms numbered as listed): C1-C2 1.53, 1.86, 4.00; C3-H12 1.09, 1.70, 3.31; C6-H12 3.06, 1.20, 1.09